Loss of hydrogen bromide: 10 computed examples (gas phase, electronic energies; closed-shell steps only; from a machine-learned potential, ±0.6 kcal/mol)

barrier in kcal/mol
CNCC(=S)CC(N)(S)Br → Br.CNCC(=S)CC(N)=S: 8.8
C=CCC(N)(Br)N=O → Br.C=CCC(=N)N=O: 29.4
CC1=C(CBr)N(O)C1 → Br.C=C1CN(O)C1=C: 43.3
CC/C(=C\Br)C(C)Br → Br.C=C/C(=C/Br)CC: 48.1
C[C@@H]1[C@H](Br)CC[C@@H]1C → Br.C[C@@H]1C=CC[C@@H]1C: 53.3
CCC(Br)CC[NH+]1[BH2-]S1 → Br.C/C=C\CC[NH+]1[BH2-]S1: 55.6
C/C=C(P)/C(Br)=C\S → Br.C=CC(P)=C=CS: 59.7
C/C(Br)=C1/CCNC1 → Br.C=C=C1CCNC1: 61.0
SCC1(Br)CC1 → Br.SCC1=CC1: 66.4
C=C(Br)C(C)(C)C(C)F → Br.C#CC(C)(C)C(C)F: 67.3